Computed reactions and their energies (gas phase, electronic energies; closed-shell steps only; ±2 kJ/mol)

C[C:1]1=C([SH:2])C[CH:3]=[CH:4]O1>>C[C@:1]12O[C@H:4]1[CH2:3]CC2=[S:2]
broken S2-H5; formed C1-C4, C3-H5
ΔE = 22 kJ/mol

C[C:1]1=C(S)[CH2:2][CH:3]=[CH:4]O1>>C[C@@:1]12O[C@@H:4]1[CH2:3][CH:2]=C2S
broken C2-H5; formed C1-C4, C3-H5
ΔE = 47 kJ/mol

S[C:2]1=C([CH3:1])O[CH:4]=[CH:3]C1>>S[C@:2]12C[C@H:3]1[CH2:4]OC2=[CH2:1]
broken C1-H5; formed C2-C3, C4-H5
ΔE = 60 kJ/mol